CC(C)C1=CC(=O)C=CC1=O with 8 partners: lowest computed barriers found (gas phase, electronic energies; relative to separate molecules)

| partner | products | barrier (kcal/mol) | reaction energy (kcal/mol) |
|---|---|---|---|
| ozone | CC(C)C1=CC(=O)[C@H]2OOO[C@H]2C1=O | 6.3 ± 0.6 | -43.2 ± 0.6 |
| formonitrile oxide | CC(C)C1=CC(=O)[C@H]2ON=C[C@H]2C1=O | 10.2 ± 1.0 | -36.1 ± 1.0 |
| nitrone | CC(C)[C@]12ON(C)C[C@H]1C(=O)C=CC2=O | 11.4 ± 1.1 | -21.2 ± 1.1 |
| hydrogen bromide | CC(C)C1=CC(O)(Br)C=CC1=O | 17.3 ± 0.8 | -5.2 ± 0.9 |
| pyrrole | CC(C)[C@]12C(=O)C=CC(=O)[C@H]1[C@@H]1C=C[C@H]2N1 | 23.3 ± 1.1 | 1.0 ± 1.1 |
| phosphaethene | CC(C)C1=CC(=O)C2C=C1OPC2 | 33.0 ± 0.9 | 10.2 ± 0.9 |
| hydrogen fluoride | CC(C)C1=CC(O)(F)C=CC1=O | 36.1 ± 0.8 | -2.1 ± 0.8 |
| formic acid | CC(C)C1=CC(=O)C(OC=O)CC1=O | 37.8 ± 0.7 | -9.1 ± 0.6 |